Computed reactions, easiest found (gas phase, no zero-point energy; relative to separate molecules; from a machine-learned potential, ±0.8 kcal/mol)

From C/N=C1\CS1.CC1C=CN1N
* C=N[C@@]1([C@@H]2C[C@H](C)N2N)CS1, ΔE = -41.9 kcal/mol, Ea = 32.3 kcal/mol  (addition)

---

From C=NCC(=C)O.OC/C(Br)=N\P
* C=NC[C@@](C)(O)[C@](Br)(CO)N=P, ΔE = -20.6 kcal/mol, Ea = 26.1 kcal/mol  (addition)
* C=C(O)/C=N/CC(Br)(CO)NP, ΔE = -33.3 kcal/mol, Ea = 28.5 kcal/mol  (addition)
* C=N/C=C(\O)CN(P)C(Br)CO, ΔE = -26.3 kcal/mol, Ea = 34.2 kcal/mol  (addition)